Easiest reactions found, calculated (gas phase, no zero-point energy; relative to the pair in contact; ±0.4 kcal/mol)

Reactant: CC(=O)C=O.[SH-]
Product: CC(=O)C(O)[S-]
Barrier: 20.3 kcal/mol
Reaction energy: -9.8 kcal/mol

Reactant: CC(=O)C=O.[SH-]
Product: CC(O)([S-])C=O
Barrier: 21.5 kcal/mol
Reaction energy: -9.0 kcal/mol

Reactant: CC(=O)C=O.[SH-]
Product: C=C([O-])C(O)S
Barrier: 30.3 kcal/mol
Reaction energy: 8.2 kcal/mol

Reactant: CC(=O)C=O.[SH-]
Product: CC([O-])C(=O)S
Barrier: 34.5 kcal/mol
Reaction energy: 9.3 kcal/mol

Reactant: CC(=O)C=O.[SH-]
Product: CC(=O)O[CH-]S
Barrier: 38.7 kcal/mol
Reaction energy: 29.2 kcal/mol

Reactant: CC(=O)C=O.[SH-]
Product: CC(O)(S)[C-]=O
Barrier: 46.9 kcal/mol
Reaction energy: 33.0 kcal/mol